Calculated relative energies of isomers, kcal/mol (gas phase, no zero-point energy; best shapes found)

isomer,energy
CC(=O)/C(=N\C(C)O)NO,0.0
COC(C)C(/N=C/O)=[NH+]\[O-],13.0 ± 0.7
CO/C(C)=C(\N=C\O)NO,20.7 ± 0.7

---

isomer,energy
C[C@@H]1C=CN(C)[C@H]1Cl,0.0
C/N=C/C(C)/C=C\Cl,14.3 ± 0.6
C=N[C@@H]1[C@@H](C)[C@H]1CCl,21.5 ± 0.6

---

isomer,energy
CC/C=C(/COC(=O)S)NC,0.0
C/C=C/C(COC(=O)S)NC,1.3 ± 0.8
CC[C@@H]1OC(=S)OC[C@H]1NC,7.4 ± 0.8
CN[C@@H]1COC(=S)CC[C@@H]1O,8.0 ± 0.8
CCC(=O)C(COC=S)NC,9.1 ± 0.8
CC[C@H](OC=S)[C@@H](C=O)NC,15.3 ± 0.8

---

isomer,energy
C=C=C(C)C(=O)/C=C(/C)CC,0.0
C=C=C(C)C1=C[C@@H](C)[C@@H](C)O1,3.2 ± 0.4
C=C=C(C)C(=O)CC(C)C=C,4.8 ± 0.4
C=C=C(C)/C(O)=C/C(C)C=C,15.3 ± 0.5

---

isomer,energy
CCC(C=S)SC,0.0
CSCCCC=S,3.7 ± 0.5
CS[C@@H]1CC[C@@H]1S,5.6 ± 0.5
CSC1(S)CCC1,5.8 ± 0.5

---

isomer,energy
CC[C@H](Cl)[C@@H](C)S,0.0
C[C@H](CCl)[C@@H](C)S,0.6 ± 0.5
CC(C)C(S)CCl,1.5 ± 0.5

---

isomer,energy
CC/C=C/C(=O)OCS(C)(=O)=O,0.0
C=S1(=O)COC(=O)CC(CC)O1,45.5 ± 0.8
CC/C=C/C(=O)OC=S(C)(=O)O,48.8 ± 0.8
C=S1(=O)COC(O)(/C=C/CC)O1,57.2 ± 0.8

---

isomer,energy
C=N[C@H](N)/C=C(/C)[C@H](C)O,0.0
CC1=C[C@@H](N)N(C)O[C@H]1C,17.6 ± 0.7
C[C@@H]1[C@H]2N[C@H]2N(C)O[C@H]1C,33.1 ± 0.7
CC1=CC(N)[NH+](C)O[C-]1C,73.3 ± 0.7
CC1=[C-][C@@H]([NH3+])N(C)O[C@H]1C,89.7 ± 0.7

---

isomer,energy
CC1CC=CCOC1=O,0.0
C=CCCOC(=O)C=C,13.8 ± 0.4
C=CC1OCC=CCO1,36.1 ± 0.4
C1=C2OCCC(C1)CO2,47.0 ± 0.4

---

isomer,energy
CC1(C=O)CCCN1,0.0
CC(C)=CNCC=O,15.2 ± 0.6
C=C(C)C1NCCO1,16.0 ± 0.6
C=C(C)/C=N/CCO,16.4 ± 0.6
CC1=CNCCOC1,17.4 ± 0.6
C=CNC(O)C(=C)C,20.0 ± 0.6
C=C(C)C1[NH2+]C[CH-]O1,90.7 ± 0.6